Computed reactions and barriers (electronic energies, gas phase)

BrCC([C:3]1=N[CH:2]1[CH3:1])=[S:4]>>BrCC(=[C:3]=N[CH:2]=[CH2:1])[SH:4]
broken C1–H5, C2–C3; formed S4–H5
barrier 32.2 ± 0.6 kcal/mol, energy change -7.1 ± 0.6 kcal/mol

S=C(CBr)C1=[N:3][CH:2]1[CH3:1]>>S=C(CBr)C([CH:2]=[CH2:1])=[NH:3]
broken C1–H4, C2–N3; formed N3–H4
barrier 50.9 ± 2.1 kcal/mol, energy change -21.2 ± 0.6 kcal/mol

CC1N=C1C(=[S:1])[CH2:2]Br>>CC1N=C1/C([SH:1])=[CH:2]\Br
broken C2–H3; formed S1–H3
barrier 58.0 ± 0.6 kcal/mol, energy change 0.1 ± 0.6 kcal/mol

C[CH:1]1C(C(CBr)=[S:3])=[N:2]1>>C[C:1]1=[S+:3][C-](CBr)C1=[NH:2]
broken C1–N2, C1–H4; formed C1–S3, N2–H4
barrier 62.0 ± 0.6 kcal/mol, energy change 16.8 ± 2.1 kcal/mol

C[CH:1]1N=C1C(CBr)=[S:2]>>C[C:1]1=NC/1=C(\CBr)[SH:2]
broken C1–H3; formed S2–H3
barrier 63.1 ± 0.6 kcal/mol, energy change 3.1 ± 0.6 kcal/mol